Reactions found by calculation (gas phase, no zero-point energy; relative to separate molecules; ±0.04 eV)

reactant: C1=C[CH:4]=[CH:3]C1.N=[C:2]=N[CH2:1]C1CCC1
product: N=[C:2](/N=[CH:1]/C1CCC1)[CH:4]1C=CC[CH2:3]1
bonds: broken C1-H5; formed C2-C4, H5-C3
reaction energy: -0.88 eV
barrier: 1.61 eV

reactant: C1=C[CH:4]=C[CH2:3]1.c1ccc(CN=[C:1]=[NH:2])cc1
product: C1=C[CH:4](/[C:1](=N\Cc2ccccc2)[NH2:2])C=[CH:3]1
bonds: broken C3-H5; formed C1-C4, N2-H5
reaction energy: -0.98 eV
barrier: 1.32 eV

reactant: C1=C[CH:3]=[CH:4]C1.N=C=N[CH2:1]C#[CH:2]
product: N=C=N[CH:1]=C=[CH:2][CH:3]1C=CC[CH2:4]1
bonds: broken C1-H5; formed C2-C3, H5-C4
reaction energy: -1.01 eV
barrier: 1.40 eV

reactant: C1=C[CH:3]=[CH:4]C1.CS(=O)(=O)C[N:1]=C=[NH:2]
product: CS(=O)(=O)C[N:1](C#[N:2])[CH:3]1C=CC[CH2:4]1
bonds: broken N2-H5; formed N1-C3, H5-C4
reaction energy: -0.87 eV
barrier: 1.27 eV

reactant: C1=C[CH:4]=[CH:3]C1.CS(=O)(=O)C[N:1]=C=[NH:2]
product: CS(=O)(=O)C[N:1](C#[N:2])[CH:3]1CC=C[CH2:4]1
bonds: broken N2-H5; formed N1-C3, H5-C4
reaction energy: -0.80 eV
barrier: 1.49 eV

reactant: C1=C[CH:4]=[CH:3]C1.CS(=O)([CH2:1]N=C=N)=[O:2]
product: CS(=O)(=[CH:1]N=C=N)[O:2][CH:4]1C=CC[CH2:3]1
bonds: broken C1-H5; formed O2-C4, H5-C3
reaction energy: +1.44 eV
barrier: 2.51 eV